Computed reactions, easiest found (gas phase, no zero-point energy; products apart; ±0.6 kcal/mol)

**CC(=O)CC(O)(O)C[SiH3]**
→ CC1CC(O)(O)C[SiH2]O1: ΔE -33.4 kcal/mol   barrier 41.6 kcal/mol
→ CC(=O)CC(=O)C[SiH3].O: ΔE 9.8 kcal/mol   barrier 48.0 kcal/mol  (loss of water)
→ C[C@]1(O)C[C@@](O)(C[SiH3])O1: ΔE 14.7 kcal/mol   barrier 55.5 kcal/mol
→ CC(=O)C/C(O)=C\[SiH3].O: ΔE 18.3 kcal/mol   barrier 68.2 kcal/mol  (loss of water)
**C=CCC(O)(O)CC(=C)C**
→ C=C(C)C.C=CCC(=O)O: ΔE 1.7 kcal/mol   barrier 45.0 kcal/mol
→ C=C(C)CC(=O)O.C=CC: ΔE 1.8 kcal/mol   barrier 46.5 kcal/mol  (loss of propene)
→ C=CCC(=O)CC(=C)C.O: ΔE 11.3 kcal/mol   barrier 48.7 kcal/mol  (loss of water)
→ C=CC/C(O)=C/C(=C)C.O: ΔE 18.0 kcal/mol   barrier 68.3 kcal/mol  (loss of water)
**CC(=O)OCC(O)(O)Cl**
→ CC(=O)OCC(=O)O.Cl: ΔE -2.5 kcal/mol   barrier 20.6 kcal/mol  (loss of hydrogen chloride)
→ CC(=O)OCC(=O)Cl.O: ΔE 6.5 kcal/mol   barrier 48.0 kcal/mol  (loss of water)
→ COC(C)=O.O=C(O)Cl: ΔE 5.6 kcal/mol   barrier 72.7 kcal/mol
→ C=C(O)OCC(O)(O)Cl: ΔE 30.0 kcal/mol   barrier 77.2 kcal/mol  ([1,3] hydrogen shift)
**CCC(O)(O)CCCO**
→ CCC(=O)CCCO.O: ΔE 5.8 kcal/mol   barrier 45.0 kcal/mol  (loss of water)
→ CC/C(O)=C/CCO.O: ΔE 14.8 kcal/mol   barrier 66.5 kcal/mol  (loss of water)
→ C/C=C(\O)CCCO.O: ΔE 16.0 kcal/mol   barrier 68.4 kcal/mol  (loss of water)
→ C=CCC(O)(O)CC.O: ΔE 10.3 kcal/mol   barrier 72.1 kcal/mol  (loss of water)
→ CC.O=C(O)CCCO: ΔE -2.9 kcal/mol   barrier 80.5 kcal/mol  (loss of ethane)
→ CCC(=O)O.CCCO: ΔE -1.7 kcal/mol   barrier 81.5 kcal/mol
**N#CCC(O)(O)CCCO**
→ C=C=N.O=C(O)CCCO: ΔE 26.5 kcal/mol   barrier 49.2 kcal/mol
→ N#CCC(=O)CCCO.O: ΔE 12.9 kcal/mol   barrier 50.6 kcal/mol  (loss of water)
→ N#C/C=C(/O)CCCO.O: ΔE 18.3 kcal/mol   barrier 68.2 kcal/mol  (loss of water)
→ C=CCC(O)(O)CC#N.O: ΔE 13.7 kcal/mol   barrier 72.6 kcal/mol  (loss of water)
→ N=C=CC(O)(O)CCCO: ΔE 30.3 kcal/mol   barrier 97.3 kcal/mol
→ C=O.CCC(O)(O)CC#N: ΔE 20.8 kcal/mol   barrier 97.7 kcal/mol  (loss of formaldehyde)
**NCC(O)(O)CCO**
→ NCC(=O)CCO.O: ΔE 9.1 kcal/mol   barrier 43.8 kcal/mol  (loss of water)
→ NC/C(O)=C\CO.O: ΔE 23.9 kcal/mol   barrier 61.0 kcal/mol  (loss of water)
→ NC/C(O)=C/CO.O: ΔE 19.4 kcal/mol   barrier 65.2 kcal/mol  (loss of water)
→ C=CC(O)(O)CN.O: ΔE 12.9 kcal/mol   barrier 71.4 kcal/mol  (loss of water)
→ N/C=C(/O)CCO.O: ΔE 20.9 kcal/mol   barrier 74.8 kcal/mol  (loss of water)
→ CCO.NCC(=O)O: ΔE 2.3 kcal/mol   barrier 84.6 kcal/mol  (loss of ethanol)
→ CN.O=C(O)CCO: ΔE 2.0 kcal/mol   barrier 86.3 kcal/mol  (loss of methylamine)